COC=N with 16 partners: lowest computed barriers found (gas phase, no zero-point energy; reactants and products apart; closed-shell steps only; from a machine-learned potential)

methyl vinyl ether: CO/C=N/C(C)OC, barrier 54.7 ± 0.6 kcal/mol, ΔE -20.8 ± 0.6 kcal/mol
methanol: COC(N)OC, barrier 41.7 ± 0.4 kcal/mol, ΔE -11.3 ± 0.4 kcal/mol
hydroxylamine: COC(N)ON, barrier 37.9 ± 0.4 kcal/mol, ΔE -11.0 ± 0.4 kcal/mol
aniline: CO[C@H](N)[C@H]1C=CC=CC1=N, barrier 39.1 ± 0.8 kcal/mol, ΔE 15.2 ± 0.8 kcal/mol
formic acid: COC(N)OC=O, barrier 9.8 ± 0.5 kcal/mol, ΔE -6.8 ± 0.5 kcal/mol
hydrogen cyanide: CO/C=N/C=N, barrier 56.4 ± 0.4 kcal/mol, ΔE -9.8 ± 0.5 kcal/mol
vinyl alcohol: COC(N)CC=O, barrier 19.2 ± 0.5 kcal/mol, ΔE -19.0 ± 0.5 kcal/mol
cyclopentadiene: COC(N)C1C=CC=C1, barrier 25.8 ± 0.6 kcal/mol, ΔE -10.2 ± 0.6 kcal/mol
nitrone: CO/C=N/CN(C)O, barrier 29.4 ± 0.6 kcal/mol, ΔE -16.1 ± 0.6 kcal/mol
furan: CO[C@H]1N[C@@H]2C=C[C@H]1O2, barrier 41.2 ± 0.6 kcal/mol, ΔE 8.6 ± 0.6 kcal/mol
phosphine: COC(N)P, barrier 45.8 ± 0.4 kcal/mol, ΔE -7.1 ± 0.4 kcal/mol
ozone: COC1NOOO1, barrier 18.3 ± 0.5 kcal/mol, ΔE -17.4 ± 0.5 kcal/mol
formonitrile oxide: COC1NC=NO1, barrier 18.5 ± 0.5 kcal/mol, ΔE -39.1 ± 0.5 kcal/mol
silane: CO/C=N\[SiH3].[H][H], barrier 48.1 ± 0.4 kcal/mol, ΔE -1.6 ± 0.4 kcal/mol
hydrogen bromide: CO.N=CBr, barrier 34.6 ± 0.3 kcal/mol, ΔE 8.9 ± 0.4 kcal/mol
1-methoxybutadiene: COC/C=C\CC(=N)OC, barrier 52.8 ± 0.7 kcal/mol, ΔE -20.8 ± 0.7 kcal/mol